CC(Br)C=O with 6 partners: lowest calculated barriers found (gas phase, electronic energies; relative to separate molecules; from a machine-learned potential, ±0.03 eV)

| partner | products | barrier (eV) | reaction energy (eV) |
|---|---|---|---|
| 1,3-butadiene | C/C=C\CC(=O)C(C)Br | 1.71 | -1.17 |
| pyrrole | C[C@H](Br)[C@@H]1O[C@@H]2C=C[C@H]1N2 | 1.01 | 0.39 |
| furan | C/C(Br)=C\OC1C=COC1 | 1.88 | 0.47 |
| nitrone | CC(Br)C(=O)CN(C)O | 1.36 | -1.11 |
| silane | CC(Br)CO[SiH3] | 1.46 | -1.86 |
| formic acid | C/C(Br)=C/OC(O)O | 1.75 | 0.35 |